Dissociation, calculated (electronic energies, gas phase; closed-shell steps only)

barrier in kcal/mol
O=C=C(Br)OC1=CSC1 | O=C1C=[S+]C1.[O-]C#CBr | 38.1 ± 0.7
CCOC(F)(OC)SC | CC[O-].CO/C(F)=[S+]/C | 97.5 ± 2.1
NC(Br)OCCS | [Br-].[NH2+]=COCCS | 7.5 ± 0.6
CC(=O)C(C)(O)N(N)CN | C/C([O-])=C(/C)O.NCN=[NH2+] | 56.0 ± 2.1
C/C(N)=C(\C(C)C)C(S)Cl | CC(=[NH2+])/C(=C\S)C(C)C.[Cl-] | 13.7 ± 0.7